Calculated barriers (electronic energies, gas phase; machine-learned potential, ±3 kJ/mol)

From C=CC(OC#N)C(=O)OC
→ COC(=O)/C=C/CN=C=O: activation energy 67 kJ/mol
→ C=C=CC(=O)OC.N=C=O: activation energy 181 kJ/mol
→ C=C/C(OC#N)=C(\O)OC: activation energy 299 kJ/mol

---

From C=CC(OC#N)c1ccc(C#N)cc1
→ N#Cc1ccc(/C=C/CN=C=O)cc1: activation energy 62 kJ/mol